Isomers by computed energy, kcal/mol (gas phase, no zero-point energy; best shapes found; from a machine-learned potential)

NC1=NC(N=O)CCO1  0.0
NC(=O)N1CCC1N=O  1.4 ± 0.6
N=C(O)N1CCC1N=O  18.6 ± 0.6
N=C([O-])[NH+]1CCC1N=O  32.5 ± 0.6
N/C([O-])=N/CCC=[N+]=O  37.5 ± 2.1

C[C@@H]1C[C@@]2(C)O[C@]1(C)C(=O)S2  0.0
CC1=C(C)C(=O)SC(C)(O)C1  7.5 ± 0.8
CC1=C(C)C(=S)OC(C)(O)C1  12.9 ± 0.8
CC(=O)C/C(C)=C(/C)C(=O)S  16.7 ± 0.8
CC(=O)C/C(C)=C(/C)C(O)=S  19.8 ± 0.8
C/C(O)=C/C(C)=C(/C)C(=O)S  25.5 ± 0.8
CC(=C=O)/C(C)=C\C(C)(O)S  43.5 ± 0.8

C=C1C=C(C)C(Cl)OC1=C  0.0
C=C1OC(Cl)C(C)=C=C1C  40.0 ± 0.7
C=COC(Cl)C(=C)C#CC  41.4 ± 0.7
C=C1C2=C(C)[C@@]2(C)O[C@H]1Cl  51.0 ± 0.7

COC(O)(C[N+](=O)[O-])SC  0.0
CSC1(O)CN(O)OCO1  2.4 ± 0.8
COC(O)(CON=O)SC  2.5 ± 0.7
COC(O)(CN=O)S(C)=O  11.4 ± 0.8
COC(O)(/C=[N+](\[O-])O)SC  12.5 ± 0.7
COC(=O)C[N+]([O-])(O)SC  14.5 ± 0.7
COC1(O)C[N+]([O-])(OC)S1  38.4 ± 0.7
C=[S+]C(O)(CN([O-])O)OC  56.2 ± 2.1

O=C1C=CC([O-])(F)C=C1Cl  0.0
O=C1C=CC([O-])=C(Cl)C1F  1.6 ± 0.7
O=C1C=C(Cl)C([O-])=CC1F  2.8 ± 0.7

SCCC1=NCC=C1  0.0
C1=CC2(CCS2)NC1  8.9 ± 0.6
C1CC2=NCC(C2)S1  16.5 ± 0.6
C1=C2CCSC1CN2  30.7 ± 0.6

CC1(Cl)C=C(N=O)CC1  0.0
CC1=CC(Cl)(N=O)CC1  2.1 ± 2.1
C=C1CC[C@@]2(Cl)[C@@H]1N2O  12.5 ± 2.1
CC1=CC[C@@]2(Cl)[C@@H]1N2O  13.2 ± 2.1

FC(=[SH+])C1=[BH-]OC1  0.0
FC12[SH+][BH-]1C21CO1  74.6 ± 0.6
FC12[BH-](S)C13C[O+]23  98.3 ± 0.7

C=C1C=C(C)OP1C  0.0
C=C1C=C(C)P(C)O1  0.6 ± 0.6
C=C1OP(C)[C@@H]2C[C@H]12  11.8 ± 0.6
C=P/C(C)=C\C(C)=O  25.8 ± 0.6
C=P/C(C)=C\C(=C)O  37.7 ± 0.6

C#CN(CC)/C(S)=C/Cl  0.0
C=C=[N+](CC)/C([S-])=C/Cl  10.2 ± 0.6
C#C[NH+](CC)/C([S-])=C/Cl  26.9 ± 0.6